Easiest reactions found, calculated (gas phase, no zero-point energy; products apart; ±0.6 kcal/mol)

CNC1(C)C=CC1=O
* CN/C(C)=C/C=C=O, ΔE -5.5 kcal/mol   Ea = 28.1 kcal/mol
* CN/C(C)=C\C=C=O, ΔE -4.9 kcal/mol   Ea = 34.2 kcal/mol
* C=N.CC1=CCC1=O, ΔE 16.0 kcal/mol   Ea = 55.5 kcal/mol

FC1CC2=C(N2)S1
* N=C1[C]SC(F)C1, ΔE -31.8 kcal/mol   Ea = 1.8 kcal/mol